Isomers by computed energy, kcal/mol (gas phase, no zero-point energy; best shapes found)

isomer,energy
CC/C(C)=C(\F)C=N,0.0
C=C(CC)/C(F)=C\N,5.7 ± 0.6
CC[C@@H]1C[C@@]1(F)C=N,10.4 ± 0.6

isomer,energy
N#CC(N)/C=C/S,0.0
N=CC(=N)/C=C/S,6.4 ± 0.5
N=CC(N)C=C=S,17.2 ± 0.5
N=C(C=[NH2+])/C=C/[S-],24.0 ± 2.1
N=C1[C@@H](C=S)[C@H]1N,33.5 ± 0.5

isomer,energy
CC1=N[C@@H](C)O[C@@H]1CN,0.0
C[C@@H]1N=CC[C@@]1(O)CN,1.0 ± 0.6
C/C=N\C(C)C(=O)CN,10.7 ± 0.6
C/C=N\C(C)=C(/O)CN,17.3 ± 0.6
C/C=[NH+]\C(C)=C(/[O-])CN,23.7 ± 0.6
C=CN1[C@@H](C)[C@]1(O)CN,32.8 ± 0.6

isomer,energy
NOCC1CNCO1,0.0
NOC1CNCOC1,0.5 ± 0.6
C=NCC(O)CON,6.5 ± 0.6

isomer,energy
C[B-](F)([SiH3])C#[O+],0.0
CB1OC1(F)[SiH3],23.1 ± 0.4
CB([SiH3])C(=O)F,27.2 ± 0.4
CC1(F)OB1[SiH3],28.9 ± 0.4

isomer,energy
CC1CO/C(=N/CS)N1,0.0
CC(CO)NC1=NCS1,13.4 ± 0.6
C=NC(=S)OCC(C)N,15.5 ± 0.6
CC(N)COC1=NCS1,17.0 ± 0.6